Calculated reaction energies (electronic energies, gas phase; from a machine-learned potential, ±0.7 kcal/mol)

reactant: C[C:1]#CN1C([SH:2])=CCC1F
product: C[C@@H:1]1[C]N2C(=CC[C@@H]2F)[S:2]1
bonds: broken S2–H3; formed C1–S2, C1–H3
reaction energy: -7 kcal/mol

reactant: CC#C[N:1]1C([SH:2])=CCC1F
product: CC#C[NH+:1]1C([S-:2])=CCC1F
bonds: broken S2–H3; formed N1–H3
reaction energy: 31 kcal/mol

reactant: CC#CN1C([SH:1])=[CH:2]CC1F
product: CC#CN1C(=[S:1])[CH2:2]CC1F
bonds: broken S1–H3; formed C2–H3
reaction energy: -17 kcal/mol

reactant: C[C:1]#[C:2]N1C([SH:3])=C[CH2:4]C1F
product: C[C:1]1=[CH:2]N2C(=C[CH-:4]C2F)[SH+:3]1
bonds: broken C4–H5; formed C1–S3, C2–H5
reaction energy: 26 kcal/mol

reactant: C[C:1]#C[N:2]1C(S)=C[CH2:3][CH:4]1F
product: C[CH:1]=C=[N:2]/C(S)=C\[CH:3]=[CH:4]\F
bonds: broken N2–C4, C3–H5; formed C1–H5
reaction energy: 3 kcal/mol

reactant: CC#C[N:1]1C(S)=[CH:2][CH2:3][CH:4]1F
product: CC#C/[N:1]=C(\S)[CH2:2]/[CH:3]=[CH:4]\F
bonds: broken N1–C4, C3–H5; formed C2–H5
reaction energy: 8 kcal/mol